Calculated reactions (electronic energies, gas phase; relative to separate molecules; closed-shell steps only)

Reactant: Cc1ccc(CC(=O)SCBr)cc1
Product: Cc1ccc(C(C=O)SCBr)cc1
Barrier: 287 ± 4 kJ/mol

* * *

Reactant: C#CC1(CCl)CC1=N
Product: C#CC(=C)CCl.[C-]#[NH+]
Barrier: 190 ± 9 kJ/mol

Reactant: C#CC1(CCl)CC1=N
Product: C=C1NC=C=C1CCl
Barrier: 233 ± 2 kJ/mol

Reactant: C#CC1(CCl)CC1=N
Product: C#CC(C)(C#N)CCl
Barrier: 329 ± 2 kJ/mol

* * *

Reactant: COC1(O)CCCO1
Product: COC(=O)CCCO
Barrier: 140 ± 1 kJ/mol

Reactant: COC1(O)CCCO1
Product: CO.O=C1CCCO1
Barrier: 165 ± 1 kJ/mol

Reactant: COC1(O)CCCO1
Product: COC1=CCCO1.O
Barrier: 244 ± 1 kJ/mol

Reactant: COC1(O)CCCO1
Product: COCCCC(=O)O
Barrier: 305 ± 1 kJ/mol

* * *

Reactant: B.O=C(O)Cc1ccc[nH]1
Product: BC1CC=C(CC(=O)O)N1
Barrier: 19 ± 3 kJ/mol

Reactant: B.O=C(O)Cc1ccc[nH]1
Product: O=C=O.[BH3-]C1C=[NH+]C(=C)C1
Barrier: 132 ± 3 kJ/mol